Reactions found by calculation (gas phase, electronic energies; products apart)

reactant: O[C@H:1]1C2=C([C@H](F)S)O[C@H:2]21
product: O/[CH:1]=C1\C(C(F)S)=[O+][CH-:2]1
bonds: broken C1–C2
reaction energy: -19 ± 1 kcal/mol
barrier: 2 ± 1 kcal/mol

reactant: O[C@H]1C2=C([C@H](F)S)[O:1][C@H:2]21
product: O[C@H]1C(C([C@H](F)S)=[O:1])=[CH:2]1
bonds: broken O1–C2
reaction energy: -47 ± 1 kcal/mol
barrier: 20 ± 1 kcal/mol

reactant: F[C@H](S)C1=[C:3]2[C@@H](O1)[C@H:2]2[OH:1]
product: F[C@H](S)C1=[CH:3][C@H]([CH:2]=[O:1])O1
bonds: broken O1–H4, C2–C3; formed C3–H4
reaction energy: -60 ± 1 kcal/mol
barrier: 25 ± 2 kcal/mol

reactant: CC[C:1](C)(/N=[CH:2]/Cl)[NH:3][CH3:4]
product: CC/[C:1](C)=N/[CH2:2]Cl.[NH:3]=[CH2:4]
bonds: broken C1–N3, C4–H5; formed C2–H5
reaction energy: 18 ± 1 kcal/mol
barrier: 42 ± 1 kcal/mol

reactant: CC[C:1](C)(/[N:2]=C/Cl)[NH:3]C
product: CC/[C:1](C)=[N:3]/C.ClC=[NH:2]
bonds: broken C1–N2, N3–H4; formed N2–H4
reaction energy: 12 ± 1 kcal/mol
barrier: 64 ± 1 kcal/mol

reactant: C(=C1\COC1=[O:1])/[OH:2]
product: C(C1=C([OH:1])OC1)=[O:2]
bonds: broken O2–H3; formed O1–H3
reaction energy: 16 ± 1 kcal/mol
barrier: 19 ± 1 kcal/mol

reactant: O=[C:1]1[O:2][CH2:3]/[C:4]1=C/O
product: O=[C:1]=[C:4]=CO.[O:2]=[CH2:3]
bonds: broken C1–O2, C3–C4
reaction energy: 41 ± 1 kcal/mol
barrier: 64 ± 1 kcal/mol